Calculated reactions (gas phase, no zero-point energy; relative to separate molecules; closed-shell steps only)

C=CCC[CH:3]([O:2]C(CC)=[O:1])[CH3:4]>>C=CCC[CH:3]=[CH2:4].CCC([OH:1])=[O:2]
broken O2–C3, C4–H5; formed O1–H5
barrier 51.5 ± 0.4 kcal/mol

CC[C:1](OC(C)C[CH2:3]C=[CH2:4])=[O:2]>>CC[C@@:1]1([OH:2])O[C@@H](C)C[CH:3]=C[CH2:4]1
broken C3–H5; formed C1–C4, O2–H5
barrier 54.4 ± 0.4 kcal/mol

CCC(=O)OC(C)C[CH2:1][CH:2]=[CH2:3]>>CCC(=O)OC(C)C[CH:1]1[CH2:2][CH2:3]1
broken C1–H4; formed C1–C3, C2–H4
barrier 76.5 ± 2.0 kcal/mol

C=CCCC(C)[O:3][C:2](=O)[CH2:1]C>>C=CCCC(C)[OH:3].C[CH:1]=[C:2]=O
broken C1–H4, C2–O3; formed O3–H4
barrier 77.7 ± 0.5 kcal/mol

CC[C:1](OC(CC[CH:4]=[CH2:5])[CH3:3])=[O:2]>>CC[C@:1]1([OH:2])O[C@@H]2CC[C@H:4]1[CH2:5][CH2:3]2
broken C3–H6; formed C1–C4, O2–H6, C3–C5
barrier 91.2 ± 0.5 kcal/mol


CS[CH:2](C=[CH2:1])[S:3][CH3:4]>>CS/[CH:2]=C/[CH3:1].[S:3]=[CH2:4]
broken C2–S3, C4–H5; formed C1–H5
barrier 41.3 ± 0.5 kcal/mol

CS[CH:2](C=[CH2:1])[S:3][CH3:4]>>CS/[CH:2]=C\[CH3:1].[S:3]=[CH2:4]
broken C2–S3, C4–H5; formed C1–H5
barrier 41.4 ± 0.5 kcal/mol

C=C[CH:1]([S:2]C)[S:3]C>>C=C[CH-:1][S+:2](C)[S:3]C
broken C1–S3; formed S2–S3
barrier 54.9 ± 2.1 kcal/mol

CS[CH:3]([CH:2]=[CH2:1])[S:4]C>>CS[C@H:3]1[CH2:1][C@@H:2]1[S:4]C
broken C3–S4; formed C1–C3, C2–S4
barrier 62.7 ± 2.1 kcal/mol

CS[CH:2](C=[CH2:1])SC>>CS[C:2](=C[CH3:1])SC
broken C2–H3; formed C1–H3
barrier 79.6 ± 0.5 kcal/mol

CSC(S[CH3:3])[CH:2]=[CH2:1]>>CS[C@@H]1S[CH2:3][C@@H:2]1[CH3:1]
broken C3–H4; formed C1–H4, C2–C3
barrier 98.9 ± 0.5 kcal/mol


CC1C(=S)C(=C=O)C(=[O:2])[CH2:1]1>>CC1C(=S)C(=C=O)C([OH:2])=[CH:1]1
broken C1–H3; formed O2–H3
barrier 76.8 ± 0.7 kcal/mol

O=C1C[CH:2]([CH3:1])[C:4](=S)C1=[C:3]=O>>O=C(C[CH:2]=[CH2:1])C([CH:3]=O)=[C:4]=S
broken C1–H5, C2–C4; formed C3–H5
barrier 98.0 ± 2.1 kcal/mol


OC(C[N:1](C#[S+])[CH2:3][O:4][CH3:5])=[O:2]>>[CH2:3]=[O:4].[OH+]=C(C[N:1]=C=S)[O:2][CH3:5]
broken N1–C3, O4–C5; formed O2–C5
barrier 62.6 ± 0.7 kcal/mol

COC[N:2]([CH2:1]C(O)=[O:4])[C:3]#[S+]>>COC[NH+:2]1[CH:1]=C(O)[O:4][C:3]1=S
broken C1–H5; formed N2–H5, C3–O4
barrier 69.0 ± 0.7 kcal/mol


CC(N)C[C:1](C)([OH:2])[OH:3]>>CC(N)C[C:1](C)=[O:2].[OH2:3]
broken C1–O3, O2–H4; formed O3–H4
barrier 41.4 ± 0.6 kcal/mol

CC(O)(O)[CH2:3][CH:1](C)[NH2:2]>>CC(O)(O)/[CH:3]=[CH:1]/C.[NH3:2]
broken C1–N2, C3–H4; formed N2–H4
barrier 66.3 ± 0.6 kcal/mol

CC(N)C[C:1](O)([CH3:2])[OH:3]>>CC(N)C[C:1](O)=[CH2:2].[OH2:3]
broken C1–O3, C2–H4; formed O3–H4
barrier 68.1 ± 0.6 kcal/mol

CC(O)(O)C[CH:2]([CH3:1])[NH2:3]>>CC(O)(O)C[CH:2]=[CH2:1].[NH3:3]
broken C1–H4, C2–N3; formed N3–H4
barrier 71.5 ± 0.6 kcal/mol

CC(N)C[C:1](O)([CH3:2])[OH:3]>>CC(N)C[C:1](O)=[O:3].[CH4:2]
broken C1–C2, O3–H4; formed C2–H4
barrier 82.8 ± 0.6 kcal/mol

CC(N)[CH2:1][C:2](C)(O)[OH:3]>>CC(N)[CH3:1].C[C:2](O)=[O:3]
broken C1–C2, O3–H4; formed C1–H4
barrier 83.1 ± 0.6 kcal/mol


CC(Cl)[C:1](F)=C=[N:2][O:3][CH2:4]CO>>C[C@@H](Cl)[C@@H:1](F)C#[N:2].OC[CH:4]=[O:3]
broken N2–O3, C4–H5; formed C1–H5
barrier 19.4 ± 0.8 kcal/mol

CC(Cl)[C:1](F)=C=[N:2][O:3][CH2:4]CO>>C[C@@H](Cl)[C@H:1](F)C#[N:2].OC[CH:4]=[O:3]
broken N2–O3, C4–H5; formed C1–H5
barrier 20.5 ± 0.9 kcal/mol

CC(Cl)C(F)=C=NO[CH2:1][CH2:2][OH:3]>>CC(Cl)C(F)=C=NO[CH:1]=[CH2:2].[OH2:3]
broken C1–H4, C2–O3; formed O3–H4
barrier 74.7 ± 0.8 kcal/mol


CCC(=N)[SH:1].O/C(Cl)=C/[B:2]=[O:3]>>CCC(=N)[S:1][B:2](/C=C(/O)Cl)[OH:3]
broken S1–H4; formed S1–B2, H4–O3
barrier 22.2 ± 0.8 kcal/mol


CCOC(C(C)=C=[NH:2])=[S:1]>>CCO/C(=C(\C)C#[N:2])[SH:1]
broken N2–H3; formed S1–H3
barrier 25.7 ± 0.6 kcal/mol

CC[O:1][C:2](=S)C(C)=C=[NH:3]>>CC(C#[N:3])=[C:2]=S.CC[OH:1]
broken O1–C2, N3–H4; formed O1–H4
barrier 42.1 ± 0.6 kcal/mol

CC(=C=N)C([O:3][CH2:2][CH3:1])=[S:4]>>CC(=C=N)C(=[O:3])[SH:4].[CH2:1]=[CH2:2]
broken C1–H5, C2–O3; formed S4–H5
barrier 48.7 ± 0.6 kcal/mol

CCOC(=S)C([CH3:1])=[C:2]=N>>CCOC(=S)C(=[CH2:1])[CH:2]=N
broken C1–H3; formed C2–H3
barrier 72.1 ± 0.6 kcal/mol